Isomers by computed energy, kJ/mol (gas phase, no zero-point energy; best shapes found; from a machine-learned potential, ±3 kJ/mol)

isomer,energy
C[C@@H]1OC[C@@H](O)C(=O)[C@H]1N,0
C=C[C@H](N)C(=O)[C@H](O)CO,84
C[C@@H]1OC[C@H]2O[C@@]2(O)[C@H]1N,93
CCOCC(O)C(=O)C=N,95
C[C@@H]1[OH+]CC(O)=C([O-])[C@H]1N,285

isomer,energy
CC(/C=C/CCl)=[O+]/C(C)(C)C,0
CC(/C=C/CCl)=[O+]/CC(C)C,18
C/C(=C/CCCl)[O+]1CC1(C)C,139